Calculated reactions, lowest barriers found (gas phase, electronic energies; from a machine-learned potential, ±0.6 kcal/mol)

# C=N/C(=C\C)CCC
→ C=C/C(CCC)=N\C: activation energy 36 kcal/mol, energy change 0 kcal/mol
→ CCCC1=NCC1C: activation energy 42 kcal/mol, energy change 0 kcal/mol